Calculated reactions, lowest barriers found (gas phase, electronic energies; relative to separate molecules; closed-shell steps only; machine-learned potential)

# CC(C)C=C=N.OC[SiH]1CC1
* CC(C)[C@H]1C(=N)CC[Si@@H]1CO, activation energy 29.1 ± 0.8 kcal/mol; reaction energy -65.2 ± 0.8 kcal/mol
* CC(C)C(C=N)OC[SiH]1CC1, activation energy 58.9 ± 0.8 kcal/mol; reaction energy -23.2 ± 0.8 kcal/mol  (addition)
# C[C@H]1N[C@@H]2CC[C@]12NO
* C/C=C(/CCC=N)NO, activation energy 47.3 ± 2.1 kcal/mol; reaction energy -16.9 ± 0.7 kcal/mol
* CC1NCCC/C1=N\O, activation energy 70.5 ± 0.8 kcal/mol; reaction energy -40.6 ± 0.6 kcal/mol